Computed barriers for different R in [R]CS with dimethylamine (gas phase, electronic energies; reactants and products apart; closed-shell steps only; lowest routes found; ±0.02 eV)

R = carbamoyl: CNC.NC(=O)CS → CN(C)CC(N)=O.S

| R | barrier (eV) | reaction energy (eV) |
|---|---|---|
| methoxy | 2.28 | -0.14 |
| carbamoyl | 2.53 | -0.08 |
| mercapto | 2.55 | -0.15 |
| acetyl | 2.67 | 0.01 |
| trifluoromethyl | 2.99 | 0.01 |